Computed activation energies (gas phase, electronic energies; closed-shell steps only; ±0.04 eV)

Reactant: CC(=O)NC(O)CC1CCC1
Product: CC(=N)O.O=CCC1CCC1
Barrier: 1.24 eV

Reactant: CC(=O)NC(O)CC1CCC1
Product: CC(=O)/N=C/CC1CCC1.O
Barrier: 2.58 eV

Reactant: CC(=O)NC(O)CC1CCC1
Product: C.O=C=NC(O)CC1CCC1
Barrier: 3.84 eV

Reactant: C=CCCC(O)c1ccc(N)cc1
Product: C=CC/C=C/c1ccc(N)cc1.O
Barrier: 2.99 eV

Reactant: C=CCCC(O)c1ccc(N)cc1
Product: C=CCCC=O.Nc1ccccc1
Barrier: 3.59 eV

Reactant: C=CCCC(O)c1ccc(N)cc1
Product: C=CCCC(O)C1=CCC(=N)C=C1
Barrier: 3.61 eV

Reactant: C=CCCC(O)c1ccc(N)cc1
Product: C=C1CC[C@H](O)C2=C[C@H]1C(N)=CC2
Barrier: 3.93 eV

Reactant: C=CCCC(O)c1ccc(N)cc1
Product: C=CCC.Nc1ccc(C=O)cc1
Barrier: 4.11 eV